Calculated reactions, lowest barriers found (gas phase, no zero-point energy; products apart)

{"reactant": "C=C(S)C[C@@](O)(Cl)[C@H](F)C#N", "reactions_kcal_mol": [{"product": "C=C(S)CC(=O)C(F)C#N.Cl", "barrier": 40.7, "reaction_energy": 10.8, "error": 0.8, "type": "loss of hydrogen chloride"}, {"product": "C=C(S)C/C(O)=C(/F)C#N.Cl", "barrier": 43.6, "reaction_energy": 13.0, "error": 0.8, "type": "loss of hydrogen chloride"}, {"product": "C=C(S)CC(=O)Cl.N=C=CF", "barrier": 54.0, "reaction_energy": 38.8, "error": 0.8}, {"product": "O[C@@]1(Cl)C[C@@H](S)CN=C=C1F", "barrier": 72.5, "reaction_energy": 30.4, "error": 0.8}, {"product": "C=C(S)C/C(Cl)=C(\\F)C#N.O", "barrier": 73.3, "reaction_energy": 15.8, "error": 0.8, "type": "loss of water"}, {"product": "C=C=S.C[C@@](O)(Cl)[C@H](F)C#N", "barrier": 84.8, "reaction_energy": 22.8, "error": 0.8}]}
{"reactant": "CC(=O)/[O+]=C(\\CCN)O[B-](F)(F)F", "reactions_kcal_mol": [{"product": "CC(=[OH+])O/C(=C\\CN)O[B-](F)(F)F", "barrier": 38.9, "reaction_energy": 23.3, "error": 0.9, "type": "[1,5] hydrogen shift"}, {"product": "C[C@@]1(O)[O+]=C(O[B-](F)(F)F)C[C@H]1N", "barrier": 79.8, "reaction_energy": -8.3, "error": 0.9}]}
{"reactant": "O=C=C1O/C1=N\\S", "reactions_kcal_mol": [{"product": "O=C=C1C(=O)N1S", "barrier": 14.5, "reaction_energy": -14.2, "error": 2.1, "type": "[1,3] shift of a group"}]}